[4+2] cycloaddition, calculated (electronic energies, gas phase; relative to separate molecules; from a machine-learned potential, ±0.8 kcal/mol)

barrier in kcal/mol
C/C=C\C1=CN1.N=CC(=O)C=O>>C[C@@H]1C=C2N[C@H]2N[C@H]1C(=O)C=O  7
C/C=C\C1=CN1.N=CC(=O)C=O>>C[C@@H]1C=C2N[C@H]2O[C@@]1(C=N)C=O  16
C=N/C(P)=C/O.CS/N=C(\C)Cl>>CSN1[C@@H](O)C(P)=NC[C@]1(C)Cl  21
C=C(N)C#CCl.CC(=O)SN=O>>CC1(SN=O)CC(N)=C=C(Cl)O1  24
C=C/C(C)=N/N.NC/C(Cl)=C\O>>CC1=CC[C@@](Cl)(CN)[C@@H](O)N1N  24
C#CC1=CCC1.[SiH3]/C=C/CS>>[SiH3][C@@H]1C=C=C2CC[C@H]2[C@H]1CS  30
C#C/C(C)=C\S.FCCC#CCl>>CC1=C=CC(Cl)=C(CCF)C1S  33
C=C1C2=NC12.N/C(F)=C/[SiH3]>>N[C@@]1(F)[C@H]([SiH3])CC2=C3[C@H]2N31  34
C=C(N)C#CCl.CC(=O)SN=O>>CC1(SN=O)OCC(N)=C=C1Cl  34
C#CNC(=N)Cl.N#C/N=N/CO>>N=C(Cl)NC1=CN=C=NN1CO  40